Calculated reactions, lowest barriers found (electronic energies, gas phase; reactants and products apart; closed-shell steps only)

{
 "reactant": "C=NN1CC1C.O=NC#CF",
 "reactions_kcal_mol": [
  {
   "product": "C=N[N+]1(C(F)=C=N[O-])CC1C",
   "barrier": 15.8,
   "reaction_energy": -23.0,
   "error": 2.1,
   "type": "addition"
  }
 ]
}

{
 "reactant": "C[C@@H]1C=C[C@H](F)N=C1C=O",
 "reactions_kcal_mol": [
  {
   "product": "C[C@@H]1C[C@H]2[C@H](F)N2C1=C=O",
   "barrier": 76.5,
   "reaction_energy": 28.4,
   "error": 0.7
  },
  {
   "product": "CC1C=CC(F)=N/C1=C/O",
   "barrier": 88.4,
   "reaction_energy": -2.0,
   "error": 0.8,
   "type": "[1,5] hydrogen shift"
  }
 ]
}

{
 "reactant": "C/C(Br)=C1/COC(C)O1",
 "reactions_kcal_mol": [
  {
   "product": "C=COCC(=O)C(C)Br",
   "barrier": 59.5,
   "reaction_energy": 9.1,
   "error": 0.7
  },
  {
   "product": "C=C(OC(C)=O)C(C)Br",
   "barrier": 73.6,
   "reaction_energy": -14.3,
   "error": 2.1
  }
 ]
}

{
 "reactant": "CC(C)(Br)C1CN1",
 "reactions_kcal_mol": [
  {
   "product": "Br.C=C(C)C1CN1",
   "barrier": 45.1,
   "reaction_energy": 23.2,
   "error": 0.5,
   "type": "loss of hydrogen bromide"
  },
  {
   "product": "CC1(C)NCC1Br",
   "barrier": 47.5,
   "reaction_energy": -2.5,
   "error": 0.5
  },
  {
   "product": "C[C@@H](CBr)[C@@H]1CN1",
   "barrier": 60.4,
   "reaction_energy": 3.3,
   "error": 0.5
  },
  {
   "product": "C/N=C/C(C)(C)Br",
   "barrier": 67.7,
   "reaction_energy": -11.3,
   "error": 0.5
  },
  {
   "product": "C=NCC(C)(C)Br",
   "barrier": 75.2,
   "reaction_energy": -8.3,
   "error": 0.5
  }
 ]
}

{
 "reactant": "C=CC1=CC[C@@H]2C[C@H]12",
 "reactions_kcal_mol": [
  {
   "product": "C=CC1=CCCC=C1",
   "barrier": 57.7,
   "reaction_energy": -10.4,
   "error": 0.3
  },
  {
   "product": "C=CC=C(C=C)C=C",
   "barrier": 58.4,
   "reaction_energy": 9.1,
   "error": 2.0
  },
  {
   "product": "C=CC1=CC=CCC1",
   "barrier": 69.6,
   "reaction_energy": -12.2,
   "error": 0.4
  },
  {
   "product": "C=CC1=CCCC1=C",
   "barrier": 72.2,
   "reaction_energy": -7.5,
   "error": 2.1
  }
 ]
}

{
 "reactant": "C=CC(C)NO[SiH3]",
 "reactions_kcal_mol": [
  {
   "product": "C=CC(C)N[SiH2]O",
   "barrier": 48.5,
   "reaction_energy": -68.1,
   "error": 0.5
  },
  {
   "product": "C=CC(C)=N.O[SiH3]",
   "barrier": 57.8,
   "reaction_energy": -29.5,
   "error": 0.5
  },
  {
   "product": "C=C/N=C\\C.O[SiH3]",
   "barrier": 60.5,
   "reaction_energy": -20.0,
   "error": 0.6
  },
  {
   "product": "C[C@@H]1[C@H](C)N1O[SiH3]",
   "barrier": 64.6,
   "reaction_energy": 5.4,
   "error": 0.5
  },
  {
   "product": "C=CC=C.NO[SiH3]",
   "barrier": 67.9,
   "reaction_energy": 20.3,
   "error": 2.1,
   "type": "loss of butadiene"
  },
  {
   "product": "CC1CCN1O[SiH3]",
   "barrier": 68.4,
   "reaction_energy": 1.1,
   "error": 2.1
  },
  {
   "product": "C=CC(NC)O[SiH3]",
   "barrier": 71.8,
   "reaction_energy": -29.4,
   "error": 0.5
  }
 ]
}